[1,3] hydrogen shift, calculated (gas phase, no zero-point energy; closed-shell steps only; ±2 kJ/mol)

(barrier, reaction energy; kJ/mol)
NCO/N=C(\Br)NS → NCON/C(Br)=N/S: 219, +10
O=C1NCC=C1Cl → OC1=NCC=C1Cl: 225, +44
C/N=N/C(CO)(CO)CO → C=NNC(CO)(CO)CO: 282, +1
O=C1BOCC(=O)C1 → O=C1BOC=C(O)C1: 284, +37
CC(=O)CC(Cl)Cl → C/C(O)=C/C(Cl)Cl: 287, +42
CC(=O)C1(C)N=CC1=O → C=C(O)C1(C)N=CC1=O: 297, +42
CC1=NCC(=O)C1 → C=C1CC(=O)CN1: 300, +36
CC(=O)C(C)CC=S → C/C(O)=C(/C)CC=S: 305, +50
CC1=NCC1(C)Cl → C=C1NCC1(C)Cl: 323, +28
O=C(Br)[C@H]1OCC[C@H]2O[C@]21S → O/C(Br)=C1/OCC[C@H]2O[C@@]12S: 335, +74